Computed reactions, easiest found (gas phase, no zero-point energy; relative to the pair in contact; ±1.1 kcal/mol)

reactant: C=[N+]([O-])[O-].O=C1C=C(c2cccs2)C(=O)N1
product: C=[N+]([O-])OC1C=CS/C1=C1/C=C([O-])NC1=O
barrier: 19.5 kcal/mol
reaction energy: 16.8 kcal/mol